Computed activation energies (gas phase, no zero-point energy; relative to the pair in contact; closed-shell steps only; ±0.8 kcal/mol)

Reactant: C=C[O-].CSC(=O)Cc1ccc(N)cc1
Product: C=COC([O-])(Cc1ccc(N)cc1)SC
Barrier: 1.1 kcal/mol


Reactant: CC#[O+].CSC(=O)CB(O)O
Product: CSC(=O)CB(O)OC(C)=[OH+]
Barrier: 38.8 kcal/mol

Reactant: CC#[O+].CSC(=O)CB(O)O
Product: C/[S+]=C(\O)C(B(O)O)C(C)=O
Barrier: 59.2 kcal/mol


Reactant: CSC(=O)Cc1ccncc1.[Cl-]
Product: C[S-].ClCc1ccncc1.[C-]#[O+]
Barrier: 60.0 kcal/mol

Reactant: CSC(=O)Cc1ccncc1.[Cl-]
Product: C=C([O-])SC.Clc1ccncc1
Barrier: 61.8 kcal/mol

Reactant: CSC(=O)Cc1ccncc1.[Cl-]
Product: CCl.O=C([S-])Cc1ccncc1
Barrier: 69.2 kcal/mol

Reactant: CSC(=O)Cc1ccncc1.[Cl-]
Product: C=C1C=CN=CC1Cl.C[S-].[C-]#[O+]
Barrier: 85.3 kcal/mol


Reactant: CSC(=O)CC#N.O=P([O-])(O)O
Product: CS/C([O-])=C/C#N.O=P(O)(O)O
Barrier: 12.5 kcal/mol

Reactant: CSC(=O)CC#N.O=P([O-])(O)O
Product: COP(=O)(O)O.N#CCC(=O)[S-]
Barrier: 66.3 kcal/mol


Reactant: CSC(=O)Cc1ccc(C#N)cc1.[Cl-]
Product: CS/C([O-])=C/c1ccc(C#N)cc1.Cl
Barrier: 11.9 kcal/mol

Reactant: CSC(=O)Cc1ccc(C#N)cc1.[Cl-]
Product: CCl.N#Cc1ccc(CC(=O)[S-])cc1
Barrier: 66.3 kcal/mol

Reactant: CSC(=O)Cc1ccc(C#N)cc1.[Cl-]
Product: C=C1C=CC(C#N)=CC1Cl.C[S-].[C-]#[O+]
Barrier: 82.5 kcal/mol


Reactant: CSC(=O)CN.[CH2-]C#N
Product: CSC([O-])(CN)CC#N
Barrier: 1.3 kcal/mol

Reactant: CSC(=O)CN.[CH2-]C#N
Product: CC#N.CS/C([O-])=C/N
Barrier: 7.4 kcal/mol

Reactant: CSC(=O)CN.[CH2-]C#N
Product: CC#N.[CH2-]SC(=O)CN
Barrier: 18.1 kcal/mol

Reactant: CSC(=O)CN.[CH2-]C#N
Product: C=C=N.CS/C([O-])=C/N
Barrier: 18.2 kcal/mol